Loss of hydrogen sulfide: 6 computed examples (electronic energies, gas phase; products apart; closed-shell steps only; machine-learned potential)

(reaction energy, barrier; kJ/mol)
CC[C@](C)(S)[C@@H](C)Cl>>C=C(CC)C(C)Cl.S  90 ± 2  273 ± 2
C=C=C[C@](S)(CC)[C@H](C)N>>C=C=C/C(=C/C)C(C)N.S  78 ± 3  236 ± 9
CC1=CC1S>>C=C1C=C1.S  123 ± 1  221 ± 2
CC(S)=C=CC(C)C>>CC#CC=C(C)C.S  60 ± 2  253 ± 3
CC(F)S>>C=CF.S  99 ± 1  299 ± 1
NC1=NCOCC1SS>>NC1=NCOCC1=S.S  90 ± 3  283 ± 3